Loss of methylamine, calculated barrier and reaction energy (gas phase, no zero-point energy; products apart; closed-shell steps only; ±0.03 eV)

barrier, reaction energy in eV
CNC(N)C1CC1 | CN.N=CC1CC1 | 2.45 | 0.66
CNC(O)ON(C)C(C)(C)N | CN.CN(OC=O)C(C)(C)N | 1.63 | 0.30
CN[C@H](C)[C@@H](N)SC | C=CC(N)SC.CN | 2.99 | 0.91
CC#CN(C)NC | C=C=C=NC.CN | 2.79 | 0.08
C=N[C@H](OCC)[C@@H](C)NC | C=CC(N=C)OCC.CN | 3.17 | 0.97
CC/C=N/C(C)SNC | CC/C=N/C(C)=S.CN | 2.61 | 0.21